Calculated start, saddle point and product (electronic energies, gas phase; machine-learned potential, ±3 kJ/mol)

NC/C(CO)=C(/N)CCF → C=C(CN)C(=N)CCF.O (loss of water)

23
reactant, positions in Å
N -0.036 -2.639 -0.908
C -0.739 -1.508 -0.295
C -0.037 -0.225 -0.626
C 0.035 0.120 -2.084
O 1.395 0.378 -2.467
C 0.462 0.617 0.298
N 1.015 1.850 -0.061
C 0.349 0.412 1.785
C -0.954 0.991 2.298
F -0.997 0.893 3.683
H 0.896 -2.711 -0.524
H -0.515 -3.507 -0.707
H -0.868 -1.606 0.787
H -1.746 -1.491 -0.724
H -0.359 -0.713 -2.664
H -0.568 1.013 -2.284
H 1.405 0.542 -3.411
H 1.663 2.216 0.616
H 1.419 1.845 -0.987
H 1.176 0.910 2.293
H 0.400 -0.644 2.046
H -1.806 0.441 1.900
H -1.049 2.042 2.033

23
transition state, 161 kJ/mol above the reactant
N 0.025 -2.574 -0.916
C -0.790 -1.554 -0.246
C -0.285 -0.178 -0.586
C -0.215 0.237 -1.922
O 1.620 0.345 -2.348
C 0.431 0.635 0.317
N 1.281 1.499 -0.208
C 0.269 0.520 1.808
C -1.121 0.944 2.235
F -1.228 0.842 3.614
H 1.001 -2.445 -0.682
H -0.244 -3.503 -0.620
H -0.820 -1.669 0.842
H -1.815 -1.686 -0.598
H -0.561 -0.442 -2.689
H -0.335 1.294 -2.125
H 1.677 0.905 -3.129
H 1.764 2.087 0.456
H 1.643 1.045 -1.398
H 1.007 1.144 2.312
H 0.436 -0.510 2.127
H -1.883 0.307 1.790
H -1.317 1.980 1.961

23
product, 6 kJ/mol relative to the reactant
N 0.532 -2.292 -0.614
C -0.714 -1.541 -0.505
C -0.544 -0.046 -0.626
C -1.150 0.680 -1.568
O 2.322 -0.309 -2.334
C 0.389 0.614 0.324
N 1.333 1.336 -0.144
C 0.149 0.377 1.794
C -1.211 0.890 2.224
F -1.411 0.575 3.559
H 1.110 -1.904 -1.353
H 1.071 -2.224 0.239
H -1.186 -1.801 0.446
H -1.396 -1.868 -1.290
H -1.823 0.217 -2.277
H -0.984 1.745 -1.644
H 2.309 0.029 -3.230
H 1.885 1.744 0.610
H 2.034 0.430 -1.777
H 0.928 0.862 2.382
H 0.189 -0.694 2.004
H -2.012 0.431 1.647
H -1.275 1.973 2.125

Bond lengths, start to saddle to product (Å; atoms in order): C4-O5 1.44, 1.89, 3.69; N7-H19 1.01, 1.32, 1.99; O5-H19 2.08, 1.18, 0.97


C/C(O)=C1/[SiH2]C1N → C/C(O)=C(/[SiH2-])C=[NH2+] (ring opening)

16
reactant, positions in Å
C 0.611 1.276 1.494
C 1.115 0.489 0.329
O 2.393 0.758 -0.065
C 0.406 -0.436 -0.315
Si 0.005 -1.602 -1.625
C -1.014 -0.918 -0.180
N -2.056 0.096 -0.263
H -0.426 1.024 1.699
H 1.216 1.073 2.380
H 0.671 2.347 1.283
H 2.748 1.455 0.491
H -0.268 -1.077 -2.972
H 0.553 -2.968 -1.621
H -1.188 -1.594 0.654
H -1.803 0.781 -0.964
H -2.930 -0.317 -0.559

16
transition state, 127 kJ/mol above the reactant
C 0.833 0.890 1.760
C 0.974 0.345 0.380
O 2.264 0.226 -0.082
C -0.030 -0.116 -0.418
Si 0.246 -1.212 -1.885
C -1.371 -0.268 0.051
N -2.483 -0.005 -0.734
H -0.200 1.145 1.978
H 1.180 0.174 2.509
H 1.430 1.799 1.871
H 2.840 0.756 0.473
H 0.051 -0.574 -3.210
H 1.527 -1.936 -1.810
H -1.594 -0.324 1.110
H -2.320 0.013 -1.728
H -3.312 -0.526 -0.501

16
product, 65 kJ/mol relative to the reactant
C 0.799 0.872 1.731
C 0.890 0.322 0.339
O 2.135 0.301 -0.148
C -0.105 -0.165 -0.466
Si 0.077 -0.946 -2.270
C -1.412 -0.132 0.060
N -2.415 -0.611 -0.633
H -0.215 0.956 2.103
H 1.356 0.225 2.411
H 1.253 1.864 1.762
H 2.748 0.664 0.498
H 0.855 0.201 -2.865
H 1.237 -1.847 -1.935
H -1.665 0.278 1.030
H -2.148 -0.999 -1.565
H -3.357 -0.595 -0.288

Bond lengths, start to saddle to product (Å; atoms in order): Si5-C6 1.90, 2.69, 2.88